Computed reactions, easiest found (gas phase, no zero-point energy; products apart; from a machine-learned potential)

Reactions of CC1OCC2NC(=C1N)N2

| product | barrier (kcal/mol) | reaction energy (kcal/mol) | kind |
|---|---|---|---|
| C[C@@H]1OC[C@H]2N[C][C@]1(N)N2 | 29.2 ± 0.8 | -28.0 ± 0.7 | [1,2] shift of a group |
| CC1OCC=[NH+]C([NH-])=C1N | 32.3 ± 2.1 | -15.9 ± 2.1 | ring opening |

---

Reactions of C[C@@](N)(C#N)[C@H](O)Cl

| product | barrier (kcal/mol) | reaction energy (kcal/mol) | kind |
|---|---|---|---|
| CC(N)(C#N)C=O.Cl | 41.7 ± 0.6 | 14.1 ± 0.6 | loss of hydrogen chloride |
| CC(N)=C=N.O=CCl | 49.7 ± 0.6 | 41.5 ± 0.6 |  |
| C[C@](N)(Cl)[C@@H](O)C#N | 63.8 ± 0.6 | 1.5 ± 0.6 |  |
| CC(N)C#N.O=CCl | 84.3 ± 0.6 | 13.3 ± 0.6 |  |

---

Reactions of OC/C=C1/NCO1

| product | barrier (kcal/mol) | reaction energy (kcal/mol) | kind |
|---|---|---|---|
| C=[NH+]/C([O-])=C/CO | 33.2 ± 0.5 | 0.0 ± 0.5 | ring opening |

---

Reactions of CCOC#CON=O

| product | barrier (kcal/mol) | reaction energy (kcal/mol) | kind |
|---|---|---|---|
| CCOC(=C=O)N=O | 5.6 ± 2.1 | -45.6 ± 0.6 | [1,3] shift of a group |
| C=C.O=C=CON=O | 32.1 ± 0.6 | -10.1 ± 0.6 | loss of ethylene |